Computed reactant, transition state and product (gas phase, electronic energies; ±0.6 kcal/mol)

C/N=C(/C)C(=O)CCO → C=N/C(C)=C(\O)CCO ([1,5] hydrogen shift)

20
reactant, positions in Å
C -0.82 0.95 -2.67
N 0.55 0.72 -2.25
C 0.82 0.14 -1.15
C 2.26 -0.05 -0.76
C -0.22 -0.37 -0.17
O -1.19 -1.00 -0.56
C 0.01 -0.08 1.29
C -1.13 -0.57 2.16
O -0.78 -0.25 3.50
H -1.56 0.97 -1.87
H -0.85 1.89 -3.22
H -1.11 0.15 -3.36
H 2.46 -1.09 -0.51
H 2.51 0.55 0.12
H 2.89 0.25 -1.59
H 0.94 -0.55 1.61
H 0.15 0.99 1.42
H -1.26 -1.65 2.03
H -2.06 -0.08 1.87
H -1.48 -0.57 4.08

20
transition state, 37.4 kcal/mol above the reactant
C -0.73 0.77 -2.80
N 0.52 0.80 -2.26
C 0.79 0.18 -1.12
C 2.23 0.14 -0.68
C -0.27 -0.01 -0.19
O -1.49 0.09 -0.57
C -0.00 0.01 1.29
C -1.05 -0.75 2.07
O -0.67 -0.68 3.43
H -1.45 0.70 -1.63
H -0.89 1.49 -3.59
H -1.18 -0.21 -2.98
H 2.50 -0.85 -0.32
H 2.43 0.85 0.12
H 2.86 0.38 -1.53
H 0.98 -0.41 1.50
H 0.01 1.05 1.63
H -1.08 -1.80 1.73
H -2.03 -0.31 1.90
H -1.35 -1.10 3.96

20
product, 9.5 kcal/mol relative to the reactant
C -0.45 -0.06 -2.98
N 0.26 0.78 -2.34
C 0.61 0.43 -1.00
C 2.02 -0.06 -0.86
C -0.25 0.68 -0.00
O -1.50 1.21 -0.24
C -0.03 0.47 1.46
C -0.89 -0.65 2.00
O -0.67 -0.70 3.41
H -1.55 1.45 -1.17
H -0.74 0.17 -4.00
H -0.77 -1.01 -2.55
H 2.17 -0.97 -1.44
H 2.28 -0.27 0.17
H 2.71 0.69 -1.25
H 1.01 0.25 1.67
H -0.30 1.39 1.98
H -0.61 -1.60 1.53
H -1.94 -0.46 1.78
H -1.24 -1.38 3.78

Changing bonds at start, saddle and product (Å; atoms numbered as listed): C1–H10 1.09, 1.37, 2.60; O6–H10 2.39, 1.23, 0.96


NN[C@@]1(C=O)OCCC[C@H]1N → N=CCCCO/C(=C/O)NN

24
reactant, positions in Å
N 0.54 0.05 -2.62
N 0.45 0.55 -1.29
C -0.43 -0.26 -0.49
C -1.74 -0.56 -1.21
O -2.32 0.27 -1.87
O 0.11 -1.53 -0.22
C 1.32 -1.48 0.54
C 1.08 -0.85 1.89
C 0.47 0.54 1.72
C -0.77 0.47 0.84
N -1.35 1.80 0.70
H -0.16 0.48 -3.21
H 1.46 0.29 -2.98
H 0.09 1.50 -1.29
H -2.14 -1.58 -1.06
H 2.08 -0.93 -0.02
H 1.63 -2.52 0.62
H 2.02 -0.79 2.44
H 0.40 -1.48 2.47
H 0.19 0.97 2.68
H 1.20 1.20 1.25
H -1.51 -0.17 1.34
H -2.07 1.83 -0.01
H -0.64 2.49 0.48

24
transition state, 49.0 kcal/mol above the reactant
N 1.66 0.05 -2.21
N 0.61 0.56 -1.41
C -0.32 -0.40 -1.00
C -1.66 -0.09 -1.06
O -2.01 1.12 -1.41
O 0.12 -1.61 -0.63
C 1.21 -1.57 0.31
C 0.82 -0.95 1.64
C 0.33 0.50 1.58
C -1.12 0.60 1.25
N -1.70 1.76 0.90
H 1.36 -0.02 -3.17
H 2.42 0.72 -2.17
H 0.09 1.33 -1.82
H -2.38 -0.84 -0.76
H 2.05 -1.06 -0.14
H 1.47 -2.62 0.45
H 1.71 -1.00 2.27
H 0.06 -1.57 2.13
H 0.45 0.96 2.56
H 0.92 1.10 0.88
H -1.74 -0.18 1.69
H -2.69 1.71 1.08
H -1.74 1.79 -0.28

24
product, 27.7 kcal/mol relative to the reactant
N 1.90 0.18 -2.51
N 0.87 0.59 -1.61
C -0.02 -0.44 -1.29
C -1.34 -0.25 -1.24
O -1.90 0.96 -1.59
O 0.52 -1.62 -0.89
C 1.22 -1.53 0.36
C 0.31 -1.06 1.49
C 0.21 0.47 1.64
C -1.15 0.90 2.07
N -1.95 1.51 1.29
H 1.55 0.20 -3.47
H 2.64 0.86 -2.44
H 0.33 1.38 -1.95
H -2.00 -1.03 -0.88
H 2.08 -0.87 0.24
H 1.57 -2.54 0.54
H 0.67 -1.50 2.43
H -0.68 -1.49 1.31
H 0.94 0.81 2.38
H 0.45 0.97 0.70
H -1.44 0.64 3.09
H -2.83 1.70 1.76
H -2.01 1.44 -0.75

Bond lengths, start to saddle to product (Å; atoms in order): C3–C10 1.55, 2.59, 3.79; N11–H24 1.01, 1.18, 2.04; O5–H24 3.64, 1.34, 0.97


C=CCC(=O)C(=O)CCl → CC1CC(=O)/C(=C\Cl)O1

16
reactant, positions in Å
C 2.07 -0.94 -1.11
C 1.33 -0.41 0.10
O 1.28 -1.00 1.15
C 0.73 0.99 -0.04
O 1.48 1.86 -0.42
C -0.72 1.25 0.31
Cl 0.92 -0.96 -2.48
C -1.43 0.16 1.05
C -2.38 -0.59 0.50
H 2.42 -1.94 -0.92
H 2.88 -0.27 -1.37
H -0.74 2.20 0.85
H -1.21 1.43 -0.65
H -1.14 -0.01 2.08
H -2.69 -0.44 -0.53
H -2.88 -1.37 1.06

16
transition state, 49.3 kcal/mol above the reactant
C 1.39 -0.89 -1.03
C 1.37 0.10 -0.03
O 1.35 -0.21 1.18
C 0.66 1.42 -0.27
O 1.03 2.41 -0.81
C -0.72 1.31 0.47
Cl 1.31 -0.46 -2.70
C -0.91 -0.05 1.03
C -1.17 -1.11 0.15
H -0.06 -1.19 -0.48
H 1.87 -1.83 -0.82
H -0.73 2.09 1.23
H -1.48 1.55 -0.28
H -0.84 -0.21 2.10
H -1.76 -0.86 -0.74
H -1.39 -2.08 0.57

16
product, -7.5 kcal/mol relative to the reactant
C 2.32 -0.51 -0.97
C 1.23 -0.01 -0.37
O 0.75 -0.58 0.77
C 0.38 1.15 -0.75
O 0.52 1.88 -1.70
C -0.69 1.23 0.32
Cl 3.02 0.19 -2.36
C -0.61 -0.13 1.00
C -1.58 -1.14 0.42
H -1.47 -1.19 -0.66
H 2.83 -1.37 -0.58
H -0.43 2.04 1.01
H -1.66 1.45 -0.12
H -0.71 -0.07 2.08
H -2.60 -0.85 0.65
H -1.38 -2.13 0.83

Changing bonds at start, saddle and product (Å; atoms numbered as listed): C1–H10 1.08, 1.57, 3.86; O3–C8 2.94, 2.27, 1.45; C9–H10 5.18, 1.28, 1.09